Calculated barriers for different R in [R]CS(=O)(=O)Cl with phosphine (addition) (electronic energies, gas phase; relative to separate molecules; closed-shell steps only; lowest routes found; from a machine-learned potential, ±0.6 kcal/mol)

R = aminomethyl: NCCS(=O)(=O)Cl.P → NCCS(=O)(O)(P)Cl

| R | barrier (kcal/mol) | reaction energy (kcal/mol) |
|---|---|---|
| methylthio | 62.1 | +37.7 |
| propargyl | 66.8 | +42.9 |
| aminomethyl | 64.3 | +40.4 |
| 2-hydroxyethyl | 61.5 | +42.1 |
| allyl | 65.3 | +42.5 |